Computed activation energies (gas phase, electronic energies; from a machine-learned potential, ±1.5 kJ/mol)

# CC1=CCC(C)=C(O)O1

| product | barrier (kJ/mol) | kind |
|---|---|---|
| CC(=C=O)C/C=C(/C)O | 216 |  |
| CC1=[O+][C-](O)[C@@]2(C)C[C@@H]12 | 253 | ring closure (ring of 3) |
| C=C=CCC(C)=C(O)O | 358 |  |